Loss of hydrogen bromide, calculated barrier and reaction energy (gas phase, no zero-point energy; reactants and products apart; closed-shell steps only; from a machine-learned potential)

barrier, reaction energy in kJ/mol
C=C1OCCC(O)(Br)O1>>Br.C=C1OCCC(=O)O1  78 ± 3  12 ± 3
BrC1N=NCN1>>Br.c1nnc[nH]1  86 ± 2  -62 ± 2
BrC1N=NCN1>>Br.C1=NCN=N1  97 ± 2  31 ± 2
C=C=C(C)[C@H](PC)[C@H](O)Br>>Br.C=C=C(C)C(C=O)PC  110 ± 3  56 ± 3
C=C(O)C=C=N.C[C@H]1C(=O)[C@@H]1Br>>Br.CC(=O)C=C=N.CC1=CC1=O  119 ± 4  5 ± 4
C[C@H]1CO[C@@]1(C)Br>>Br.C=C1OCC1C  133 ± 2  96 ± 2
N#CC1=CCCC1Br>>Br.N#CC1=CCC=C1  161 ± 2  70 ± 2
C=C1C[C@](F)(Br)C[C@@H]1C>>Br.C=C1CC(F)=CC1C  209 ± 3  91 ± 3
C[C@H](ON)[C@](C)(Cl)Br>>Br.C/C(Cl)=C(/C)ON  211 ± 2  70 ± 3
COC(=S)C(C)(F)Br>>Br.C=C(F)C(=S)OC  214 ± 9  81 ± 3
CC(Br)CCP(C)F>>Br.C/C=C/CP(C)F  215 ± 3  87 ± 3
C/C=N/CC(F)Br>>Br.C/C=N/C=C\F  242 ± 2  85 ± 2